Lowest calculated barriers found (gas phase, electronic energies; products apart; closed-shell steps only)

Reactions of O=CC1C=C1S
- [O-]/C=C/C=C=[SH+]: barrier 21.5 ± 0.4 kcal/mol   ΔE = 13.0 ± 0.4 kcal/mol  (ring opening)
- O/C=C/C=C=S: barrier 24.8 ± 0.4 kcal/mol   ΔE = -20.8 ± 0.5 kcal/mol
- O=CCC=C=S: barrier 51.5 ± 0.5 kcal/mol   ΔE = -25.1 ± 0.4 kcal/mol
Reactions of CC(N)/C=C\O
- C/C=C/C=O.N: barrier 27.6 ± 0.4 kcal/mol   ΔE = 8.3 ± 0.4 kcal/mol  (loss of ammonia)
- CC(N)CC=O: barrier 43.0 ± 0.4 kcal/mol   ΔE = -3.3 ± 0.4 kcal/mol
- C=CO.CC=N: barrier 85.2 ± 2.0 kcal/mol   ΔE = 23.7 ± 0.4 kcal/mol
Reactions of C=CCC(=C)OC#CC(C)Cl
- C#CCC=C.CC(Cl)C=C=O: barrier 43.3 ± 0.8 kcal/mol   ΔE = -0.5 ± 0.8 kcal/mol
- C=CCC1=[O+][C-]=C(C(C)Cl)C1: barrier 43.3 ± 0.8 kcal/mol   ΔE = 12.3 ± 0.8 kcal/mol  (ring closure (ring of 5))
- C=C=CC=C.CC(Cl)C=C=O: barrier 45.4 ± 0.8 kcal/mol   ΔE = -5.1 ± 0.8 kcal/mol
- C=CC#COC(=C)CC=C.Cl: barrier 51.3 ± 0.8 kcal/mol   ΔE = 16.4 ± 0.8 kcal/mol  (loss of hydrogen chloride)
Reactions of C/C=N/C(=O)OCCO
- CC(N=C=O)OCCO: barrier 48.2 ± 0.6 kcal/mol   ΔE = 1.1 ± 0.6 kcal/mol  ([1,3] shift of a group)
Reactions of CC1(Cl)CCSCC1=O
- C=C1CCSCC1=O.Cl: barrier 59.9 ± 0.7 kcal/mol   ΔE = 21.1 ± 0.6 kcal/mol  (loss of hydrogen chloride)
- C=C(O)C(C)(Cl)CC=S: barrier 64.2 ± 0.6 kcal/mol   ΔE = 30.0 ± 0.6 kcal/mol
- C=CC(C)(Cl)C(=O)CS: barrier 81.2 ± 2.1 kcal/mol   ΔE = 22.9 ± 0.6 kcal/mol
Reactions of S=c1cc[nH]s1
- N=CC=C1SS1: barrier 23.1 ± 0.4 kcal/mol   ΔE = 22.6 ± 0.4 kcal/mol  ([1,5] shift of a group)
- [S-]C1=CCN=[S+]1: barrier 56.6 ± 0.4 kcal/mol   ΔE = 43.6 ± 2.0 kcal/mol  ([1,2] hydrogen shift)
- [S-]c1ccn[sH+]1: barrier 57.2 ± 0.4 kcal/mol   ΔE = 33.9 ± 0.4 kcal/mol  ([1,2] hydrogen shift)
- N=CC1SC1=S: barrier 58.9 ± 2.0 kcal/mol   ΔE = 22.1 ± 0.5 kcal/mol  ([3,3] sigmatropic shift)
- SC1=C=CNS1: barrier 63.9 ± 0.4 kcal/mol   ΔE = 47.2 ± 0.4 kcal/mol  ([1,3] hydrogen shift)
Reactions of [O-][N+]#CC1CC1
- O/N=C1/[C@H]2C[C@@H]12: barrier 61.3 ± 0.5 kcal/mol   ΔE = 19.9 ± 0.4 kcal/mol
- C1=CCCON=1: barrier 64.5 ± 0.6 kcal/mol   ΔE = 20.8 ± 0.4 kcal/mol  ([1,4] shift of a group)
- ON=C=C1CC1: barrier 74.1 ± 0.4 kcal/mol   ΔE = 18.7 ± 0.4 kcal/mol  ([1,4] hydrogen shift)
- [C-]#[N+]OCC=C: barrier 77.8 ± 0.5 kcal/mol   ΔE = 19.3 ± 0.4 kcal/mol
- C1=CC1.[C-]#[N+]O: barrier 80.0 ± 0.7 kcal/mol   ΔE = 70.0 ± 0.5 kcal/mol
Reactions of C[C@@H]1C[C@@H](O[C@H](N)CF)N1
- CC1CC=N1.NC(O)CF: barrier 52.3 ± 0.7 kcal/mol   ΔE = 14.8 ± 0.7 kcal/mol
- CF.C[C@@H]1C[C@@H](OC=N)N1: barrier 85.5 ± 0.7 kcal/mol   ΔE = 12.4 ± 0.7 kcal/mol  (loss of fluoromethane)